Calculated reactions, lowest barriers found (electronic energies, gas phase; relative to the pair in contact; products in contact; closed-shell steps only; machine-learned potential, ±0.03 eV)

# C=[O+]C.CS(=O)(=O)CC(=O)F
→ COCF.CS(=O)(=O)CC#[O+]: Ea = 1.07 eV, energy change 0.87 eV
→ C=O.C[O+]=S(C)(=O)CC(=O)F: Ea = 2.45 eV, energy change 0.61 eV
→ C=O.CF.CS(=O)(=O)CC#[O+]: Ea = 2.70 eV, energy change 1.23 eV
→ C=[O+]CC(O)(F)CS(C)(=O)=O: Ea = 2.94 eV, energy change 0.33 eV

* * *

# CC#[O+].O=C(F)CS
→ CC(=O)F.[O+]#CCS: Ea = 0.66 eV, energy change 0.12 eV
→ CC(=[OH+])O/C(F)=C\S: Ea = 1.43 eV, energy change 0.63 eV

* * *

# C=[O+]C.O=C(O)CCC(=O)F
→ C=O.COC(=[OH+])CCC(=O)F: Ea = 2.41 eV, energy change 0.09 eV
→ C=O.CF.O=C(O)CCC#[O+]: Ea = 2.62 eV, energy change 0.50 eV